Loss of carbon dioxide: 6 computed examples (gas phase, no zero-point energy; reactants and products apart; closed-shell steps only; ±0.5 kcal/mol)

(barrier, reaction energy; kcal/mol)
CCO.N=CCC(=O)O → C=CN.CCO.O=C=O: 40.1, -2.8
C=C(O)NC(=O)O → C=C(N)O.O=C=O: 49.4, 2.8
O=C1NCNCO1 → C=NCN.O=C=O: 64.8, 7.4
NCC(N)(CN)C(=O)O → NCC(N)CN.O=C=O: 77.6, -2.2
N=CC(=O)O → C=N.O=C=O: 79.0, -3.6
C[C@@H](S)[C@@H](Br)C(=O)O → CC(S)CBr.O=C=O: 81.2, -7.2